Calculated barriers (gas phase, no zero-point energy; relative to the pair in contact; closed-shell steps only; machine-learned potential)

COCc1ccco1.[Cl-]
→ CCl.[O-]Cc1ccco1: barrier 46 ± 1 kcal/mol
→ C[O-].ClCc1ccco1: barrier 50 ± 1 kcal/mol
→ COC/C([O-])=C/C=C\Cl: barrier 70 ± 1 kcal/mol
→ COC=C=C/C=C\O.[Cl-]: barrier 72 ± 1 kcal/mol
→ C=C1CC=CO1.C=O.[Cl-]: barrier 78 ± 2 kcal/mol

COCC(F)F.[Cl-]
→ CCl.[O-]CC(F)F: barrier 42 ± 1 kcal/mol
→ COCC(F)Cl.[F-]: barrier 75 ± 1 kcal/mol
→ C[O-].FC(F)CCl: barrier 82 ± 1 kcal/mol
→ C=CF.C=O.Cl.[F-]: barrier 84 ± 1 kcal/mol

COCCN.[Cl-]
→ CCl.NCC[O-]: barrier 40 ± 1 kcal/mol
→ C[O-].NCCCl: barrier 82 ± 1 kcal/mol

COCCC#N.[Cl-]
→ CCl.N#CCC[O-]: barrier 44 ± 1 kcal/mol
→ COCCCl.[C-]#N: barrier 55 ± 1 kcal/mol

COCC(=O)O.[Cl-]
→ CCl.O=C(O)C[O-]: barrier 35 ± 1 kcal/mol
→ COC([O-])(O)CCl: barrier 36 ± 1 kcal/mol
→ COC.O=C=O.[Cl-]: barrier 41 ± 1 kcal/mol
→ COCCl.O=[C-]O: barrier 58 ± 1 kcal/mol

COCCC(C)=O.[Cl-]
→ CC(=O)CC[O-].CCl: barrier 44 ± 1 kcal/mol
→ C.COCC=C=O.[Cl-]: barrier 69 ± 1 kcal/mol
→ C=C=O.CCOC.[Cl-]: barrier 76 ± 1 kcal/mol

COCC=O.O=P([O-])(O)O
→ CO/C=C/O.O=P([O-])(O)O: barrier 17 ± 1 kcal/mol
→ O=P([O-])(O)O.OC1COC1: barrier 42 ± 1 kcal/mol

COC.O=P([O-])(O)O
→ CO.COP(=O)([O-])O: barrier 56 ± 1 kcal/mol
→ COCP([O-])(O)(O)O: barrier 72 ± 1 kcal/mol
→ COP(=O)(O)O.C[O-]: barrier 92 ± 1 kcal/mol

COCC1CCC1.O=P([O-])(O)O
→ C[O-].O=P(O)(O)OCC1CCC1: barrier 55 ± 1 kcal/mol

COCOC(F)(F)F.[F-]
→ COCF.[O-]C(F)(F)F: barrier 10 ± 1 kcal/mol
→ C=O.CF.[O-]C(F)(F)F: barrier 26 ± 1 kcal/mol
→ C[O-].FCOC(F)(F)F: barrier 40 ± 1 kcal/mol
→ COC=O.F.F[C-](F)F: barrier 60 ± 1 kcal/mol
→ C=O.COC(F)(F)F.[F-]: barrier 64 ± 1 kcal/mol

COCCl.[O-]O
→ COCOO.[Cl-]: barrier 5 ± 1 kcal/mol
→ CO[CH-]Cl.OO: barrier 10 ± 1 kcal/mol
→ C=O.COO.[Cl-]: barrier 48 ± 1 kcal/mol

COCC(F)(F)F.[OH-]
→ CO[CH-]C(F)(F)F.O: barrier 2 ± 1 kcal/mol